[1,2] hydrogen shift, calculated reaction energy and barrier (electronic energies, gas phase; closed-shell steps only)

(reaction energy, barrier; kJ/mol)
CN(C)C1NC=C1S → CN(C)C1=[NH+][CH-]C1S: 146 ± 2, 247 ± 2
N#C/C(CO)=N\O → N#C/C(CO)=[NH+]\[O-]: 42 ± 2, 249 ± 2
[SiH3]C1=CCO1 → [SiH3]C1=[O+][CH-]C1: 177 ± 2, 250 ± 1
C=C1CCN=C1C(C)=O → C=C1CC=[NH+]/C1=C(\C)[O-]: 92 ± 3, 274 ± 3
C=CNC#CNC(C)O → C=C/N=C\[C]NC(C)O: 34 ± 3, 287 ± 3
C=NC1CCNNC1 → C=NC1C[CH-][NH2+]NC1: 247 ± 2, 368 ± 3